Addition, calculated (gas phase, no zero-point energy; relative to separate molecules; closed-shell steps only; ±3 kJ/mol)

reaction energy in kJ/mol
SC1CN1.c1ccoc1 → S[C@]1([C@H]2C=CCO2)CN1: -37
O=C(O)C1CN1.O=CO → O=COC(O)(O)C1CN1: 10
C=C(F)C(=S)Cl.OCC(Cl)Br → F/C(COCC(Cl)Br)=C(/S)Cl: -19
CCC(N)CBr.N=C(O)C(=N)F → CC[C@](N)(CBr)[C@@](N)(O)C(=N)F: -28
C1=CCC=C1.C=CC1CN1 → C=C[C@H]1N[C@@H]1[C@H]1C=CCC1: -92
C=CN(C)C.OCCC1CN1 → CN(C)CCOCCC1CN1: -28
CC#CCSN.FC1C=CN1 → C/C=C(\CSN)[C@H]1C=N[C@@H]1F: -186
C=CO.O=C(O)C1CN1 → O=CCO[C@H](O)[C@H]1CN1: 32
C#N.C=CCC1CN1 → C=CCC1CN1C=N: -50
CO.CS(=O)(=O)C1CN1 → COS(C)(=O)(O)C1CN1: 177
SC1CN1.c1ccoc1 → S[C@H]1CN1[C@@H]1CC=CO1: -27
C=CC(=C)C.COC(=O)C1CN1 → C=CC(=C)CO[C@H](OC)[C@H]1CN1: 83
C=CC1CN1.C=CO → O=CCCCC1CN1: -133
CC(=O)C(C)C.FCC(=S)Cl → CC(=O)C(C)(C)C(S)(Cl)CF: -70
C=P(C)(C)C.ClCC1CN1 → CP(C)(C)(C)C(Cl)C1CN1: -3